Isomers by computed energy, kcal/mol (gas phase, electronic energies; best shapes found; ±0.6 kcal/mol)

O=[N+]([O-])C1=CC=CC1  0.0
O=[N+]([O-])C1C=CC=C1  5.0
[O-][N+](O)=C1C=CC=C1  6.4
O=NOC1C=CC=C1  7.0